Computed reactions, easiest found (electronic energies, gas phase; products apart)

OCCC(O)=C(Cl)Cl

| product | reaction energy (kJ/mol) | barrier (kJ/mol) |
|---|---|---|
| C=C(O)C(Cl)Cl.C=O | 90 ± 2 | 185 ± 2 |
| OC1(C(Cl)Cl)CCO1 | 11 ± 2 | 261 ± 2 |
| C=CC(O)=C(Cl)Cl.O | 41 ± 2 | 290 ± 2 |
| CCO.O=C=C(Cl)Cl | 136 ± 2 | 405 ± 2 |

CC1=C2N=CC2(C)O1

| product | reaction energy (kJ/mol) | barrier (kJ/mol) |
|---|---|---|
| CC(=O)C1=C(C)C=N1 | -123 ± 3 | 46 ± 2 |
| C=C1OC2(C)CN=C12 | -14 ± 2 | 220 ± 2 |
| C#N.CC#CC(C)=O | -194 ± 3 | 235 ± 9 |